Lowest calculated barriers found (gas phase, no zero-point energy; products apart; closed-shell steps only; from a machine-learned potential)

# O=C1[C@H](Cl)C[C@@H]([SiH3])[C@@H]1O
1. O[C@]12O[C@H]1[C@H]([SiH3])C[C@H]2Cl; barrier 57.3 ± 0.6 kcal/mol, ΔE 16.1 ± 0.6 kcal/mol
2. O=C1C[C@H](Cl)[C@@H]([SiH3])[C@@H]1O; barrier 66.1 ± 0.7 kcal/mol, ΔE -2.8 ± 0.6 kcal/mol
3. O.O=C1C=C([SiH3])CC1Cl; barrier 69.1 ± 0.6 kcal/mol, ΔE 6.1 ± 0.6 kcal/mol
4. OC1=C(Cl)C[C@@H]([SiH3])[C@@H]1O; barrier 81.5 ± 0.6 kcal/mol, ΔE 5.5 ± 0.6 kcal/mol

---

# C=CC(Br)(CC)OC(C)C
1. Br.C=C/C(=C\C)OC(C)C; barrier 30.9 ± 0.7 kcal/mol, ΔE 17.9 ± 0.7 kcal/mol
2. Br.C=C=C(CC)OC(C)C; barrier 34.0 ± 0.7 kcal/mol, ΔE 31.8 ± 0.7 kcal/mol
3. CC[C@]1(Br)O[C@H](C)C[C@@H]1C; barrier 92.9 ± 0.8 kcal/mol, ΔE -23.1 ± 0.7 kcal/mol

---

# C/C=N/C(N)SCNC
1. CC(/N=C/N)[NH+](C)C[S-]; barrier 25.4 ± 0.6 kcal/mol, ΔE 5.5 ± 0.7 kcal/mol
2. C/C=N/C=N.CNCS; barrier 52.4 ± 2.1 kcal/mol, ΔE 14.2 ± 0.6 kcal/mol